Lowest calculated barriers found (electronic energies, gas phase; reactants and products apart)

Reactions of NOC(O)(O)C([SiH3])=S

| product | barrier (eV) | reaction energy (eV) | kind |
|---|---|---|---|
| OC1(O)O[NH2+]C1([SiH3])[S-] | 0.65 ± 0.02 | 0.60 ± 0.02 | ring closure (ring of 4) |
| N=O.OC(O)=C([SiH3])S | 1.37 ± 0.02 | 1.37 ± 0.02 |  |
| N[SiH2]C(=S)C(O)(O)O | 1.85 ± 0.03 | -2.96 ± 0.02 |  |
| NOC(=O)C([SiH3])=S.O | 1.92 ± 0.02 | 0.17 ± 0.02 | loss of water |
| NOC(O)(O)C(=[SiH2])S | 2.61 ± 0.09 | 0.76 ± 0.02 | [1,3] hydrogen shift |

Reactions of NC1=C(O)CO1

| product | barrier (eV) | reaction energy (eV) | kind |
|---|---|---|---|
| C=C(O)C(N)=O | 0.94 ± 0.02 | -2.22 ± 0.02 | ring opening |
| [NH2+]=C1OCC1[O-] | 2.40 ± 0.02 | 0.69 ± 0.02 | [1,2] hydrogen shift |
| C=O.NC#CO | 2.41 ± 0.02 | 1.44 ± 0.02 | retro-[2+2] cycloaddition |
| N=C=C(O)CO | 2.98 ± 0.02 | -0.12 ± 0.02 |  |
| N=C1OCC1=O.[H][H] | 3.04 ± 0.02 | 0.32 ± 0.02 | loss of hydrogen |

Reactions of CC1(C)N/C1=C(/Cl)[SiH2]O

| product | barrier (eV) | reaction energy (eV) | kind |
|---|---|---|---|
| CC(C)(C#CCl)N[SiH2]O | 2.08 ± 0.03 | -0.34 ± 0.03 |  |
| C=C(C)/C(N)=C(\Cl)[SiH2]O | 2.14 ± 0.03 | -0.85 ± 0.03 |  |
| CC(C)=[NH+]/[C-]=C(/Cl)[SiH2]O | 2.69 ± 0.09 | 0.99 ± 0.03 | ring opening |
| CC1(C)[C@@H]2N1[C@@]2(Cl)[SiH2]O | 2.89 ± 0.03 | 0.61 ± 0.03 |  |

Reactions of C=CC(N)(N)O.CCc1nsoso1

| product | barrier (eV) | reaction energy (eV) | kind |
|---|---|---|---|
| C/C=C1\OSOSN1C(C)C(N)(N)O | 1.91 ± 0.04 | -0.33 ± 0.04 | addition |
| C=C[C@@](N)(O)N[C@@]1(CC)NSOSO1 | 2.23 ± 0.04 | -0.41 ± 0.04 | addition |

Reactions of C/C(N)=C1/CC=CN=N1

| product | barrier (eV) | reaction energy (eV) | kind |
|---|---|---|---|
| C/C(N)=C1/C=CC=NN1 | 2.35 ± 0.03 | -0.23 ± 0.03 | [1,5] hydrogen shift |
| CC(=N)C1=NN=CCC1 | 2.37 ± 0.03 | -0.34 ± 0.03 | [1,7] hydrogen shift |
| C[C@@]1(N)C2=NN=C[C@@H]1C2 | 2.60 ± 0.03 | 2.58 ± 0.03 | ring closure (ring of 4) |
| CC(=N)C1=NNC=CC1 | 3.58 ± 0.03 | -0.55 ± 0.03 | [1,5] hydrogen shift |

Reactions of C1=C2NOCN2C1

| product | barrier (eV) | reaction energy (eV) | kind |
|---|---|---|---|
| C=CC1=NCON1 | 0.83 ± 0.02 | -1.71 ± 0.02 | ring opening |
| C=NCC=C=[NH+][O-] | 1.56 ± 0.02 | 0.44 ± 0.02 |  |